Calculated reaction path (electronic energies, gas phase; machine-learned potential, ±0.02 eV)

CN/C(OC)=C(\C)F → CNC(=O)C(C)(C)F ([1,3] shift of a group)

Reactant (Å):
C 1.24 -1.12 1.57
N -0.01 -0.39 1.35
C -0.05 0.35 0.16
O 1.04 1.15 -0.05
C 1.49 1.34 -1.39
C -1.12 0.27 -0.64
C -2.30 -0.62 -0.51
F -1.20 1.09 -1.72
H 2.12 -0.48 1.62
H 1.15 -1.68 2.50
H 1.38 -1.83 0.76
H -0.21 0.21 2.14
H 2.53 1.63 -1.32
H 0.92 2.12 -1.90
H 1.41 0.41 -1.96
H -2.47 -1.16 -1.44
H -3.19 -0.03 -0.29
H -2.14 -1.32 0.30

Transition state (Å), 2.78 eV above it:
C 1.28 -0.40 2.25
N 0.17 -0.13 1.36
C 0.33 0.25 0.08
O 1.49 0.50 -0.36
C 1.14 0.29 -2.32
C -0.81 0.29 -0.80
C -2.11 -0.30 -0.38
F -1.03 1.56 -1.32
H 1.58 0.48 2.81
H 1.01 -1.20 2.93
H 2.13 -0.71 1.64
H -0.76 -0.10 1.74
H 2.08 0.80 -2.38
H 0.32 0.78 -2.83
H 1.18 -0.79 -2.41
H -2.79 -0.35 -1.23
H -2.62 0.29 0.40
H -1.98 -1.32 -0.01

Product (Å), at -1.84 eV:
C 1.32 -0.27 2.42
N 0.37 -0.18 1.34
C 0.73 0.30 0.13
O 1.88 0.61 -0.13
C 0.15 -0.01 -2.28
C -0.37 0.45 -0.93
C -1.70 -0.19 -0.59
F -0.61 1.83 -1.01
H 1.48 0.70 2.89
H 0.96 -0.97 3.16
H 2.27 -0.61 2.02
H -0.61 -0.33 1.53
H 1.09 0.49 -2.48
H -0.58 0.23 -3.05
H 0.32 -1.08 -2.26
H -2.40 -0.02 -1.41
H -2.13 0.25 0.31
H -1.59 -1.27 -0.45

Changing bonds at start, saddle and product (Å; atoms numbered as listed): O4–C5 1.42, 2.00, 2.82; C5–C6 2.92, 2.47, 1.51